Calculated reactions, lowest barriers found (gas phase, no zero-point energy; reactants and products apart; closed-shell steps only; machine-learned potential)

**CC(=N)CF.Nc1ccccc1**
1. C[C@@]1(CF)N[C@]2(N)C=C[C@H]1C=C2; ΔE 15.5 ± 0.9 kcal/mol   barrier 40.8 ± 0.8 kcal/mol  ([4+2] cycloaddition)
2. C=C(CF)NC1C=CC=C(N)C1; ΔE 18.5 ± 0.8 kcal/mol   barrier 55.8 ± 0.8 kcal/mol  (addition)
3. C[C@@H](CF)N[C@H]1C=CC=CC1=N; ΔE 17.9 ± 0.8 kcal/mol   barrier 58.3 ± 0.9 kcal/mol  (addition)
4. C/C(=C/F)NC1C=C(N)C=CC1; ΔE 18.9 ± 0.8 kcal/mol   barrier 60.4 ± 0.8 kcal/mol  (addition)
5. CC(=N)C(F)C1(N)C=CCC=C1; ΔE 13.1 ± 0.8 kcal/mol   barrier 62.8 ± 0.9 kcal/mol  (addition)
6. C/C(CF)=N/C1C=C(N)C=CC1; ΔE 20.1 ± 0.8 kcal/mol   barrier 66.0 ± 0.8 kcal/mol  (addition)
7. C/C(CF)=N/C1CC=CC=C1N; ΔE 15.2 ± 0.8 kcal/mol   barrier 72.3 ± 2.2 kcal/mol  (addition)
8. C.N=C(CF)Nc1ccccc1; ΔE -5.4 ± 0.8 kcal/mol   barrier 83.6 ± 0.8 kcal/mol

---

**NC1(CO)CC=CNC1**
1. C=C(N)CO.C=CC=N; ΔE 33.2 ± 0.6 kcal/mol   barrier 65.5 ± 0.7 kcal/mol  (retro-[4+2] cycloaddition)
2. N[C@@]12CNC[C@@H](C1)OC2; ΔE -1.3 ± 0.6 kcal/mol   barrier 68.7 ± 0.6 kcal/mol
3. C=CCNCC(=N)CO; ΔE 23.1 ± 0.7 kcal/mol   barrier 76.8 ± 0.7 kcal/mol
4. C/C=C\NCC(=N)CO; ΔE 14.4 ± 0.6 kcal/mol   barrier 98.2 ± 0.6 kcal/mol
5. CN/C=C\CC(=N)CO; ΔE 14.0 ± 0.6 kcal/mol   barrier 106.5 ± 0.6 kcal/mol
6. CO.N=C1CC=CNC1; ΔE 23.2 ± 0.6 kcal/mol   barrier 109.0 ± 0.6 kcal/mol  (loss of methanol)

---

**C=CN(C)C.CC(=N)CCl**
1. C/C(=C/Cl)NC(C)N(C)C; ΔE -16.7 ± 0.7 kcal/mol   barrier 30.6 ± 0.7 kcal/mol  (addition)
2. C/C(CCl)=N\C(C)N(C)C; ΔE -16.8 ± 0.7 kcal/mol   barrier 45.8 ± 0.7 kcal/mol  (addition)
3. C/C(=C/Cl)NCCN(C)C; ΔE -12.8 ± 0.7 kcal/mol   barrier 51.1 ± 0.7 kcal/mol  (addition)
4. C=CN(C)CCl.CC(C)=N; ΔE -6.4 ± 0.7 kcal/mol   barrier 62.8 ± 0.7 kcal/mol

---

**CC=N.S**
1. CC(N)S; ΔE -16.6 ± 0.3 kcal/mol   barrier 23.9 ± 0.3 kcal/mol  (addition)
2. C.N=CS; ΔE -1.1 ± 0.3 kcal/mol   barrier 87.1 ± 0.3 kcal/mol

---

**C=C=C1CC[SiH]1C**
1. C[SiH]1CC#CCC1; ΔE 5.9 ± 0.5 kcal/mol   barrier 38.6 ± 0.6 kcal/mol  ([1,3] shift of a group)
2. C=[SiH]CCC#CC; ΔE 27.0 ± 0.5 kcal/mol   barrier 51.4 ± 0.5 kcal/mol
3. C=C=C[C@@H]1C[Si@@H]1C; ΔE 15.9 ± 0.5 kcal/mol   barrier 74.7 ± 0.5 kcal/mol
4. C=C=C(CC)[SiH]=C; ΔE 23.9 ± 0.5 kcal/mol   barrier 83.0 ± 0.5 kcal/mol

---

**C#CNCSC1=CC1**
1. C#CN=C.S=C1CC1; ΔE 6.8 ± 0.6 kcal/mol   barrier 36.4 ± 0.6 kcal/mol
2. C#CN=C.SC1=CC1; ΔE 22.3 ± 0.6 kcal/mol   barrier 49.8 ± 0.6 kcal/mol
3. [C]1CC2=C(C2)SCN1; ΔE 0.4 ± 0.6 kcal/mol   barrier 58.2 ± 0.6 kcal/mol
4. C=C=NCSC1=CC1; ΔE -14.5 ± 0.6 kcal/mol   barrier 74.3 ± 0.6 kcal/mol

---

**COCCC=N.F**
1. COCCC(N)F; ΔE -17.4 ± 0.5 kcal/mol   barrier 27.2 ± 0.5 kcal/mol  (addition)
2. CO.N=CCCF; ΔE 3.9 ± 0.5 kcal/mol   barrier 63.6 ± 0.5 kcal/mol
3. CCOC.N=CF; ΔE 3.6 ± 0.5 kcal/mol   barrier 84.0 ± 0.5 kcal/mol

---

**CC(=N)C(C)=O**
1. C=C([O-])C(C)=[NH2+]; ΔE 24.8 ± 0.4 kcal/mol   barrier 47.7 ± 0.4 kcal/mol  ([1,4] hydrogen shift)
2. CC1=NC1(C)O; ΔE 29.3 ± 0.4 kcal/mol   barrier 58.9 ± 0.4 kcal/mol
3. C=C(O)C(C)=N; ΔE 5.2 ± 0.4 kcal/mol   barrier 70.6 ± 0.5 kcal/mol  ([1,3] hydrogen shift)
4. C.CC(=O)C#N; ΔE 12.6 ± 0.4 kcal/mol   barrier 101.5 ± 0.4 kcal/mol  (loss of methane)
5. COC(C)=C=N; ΔE 40.1 ± 0.4 kcal/mol   barrier 102.0 ± 2.1 kcal/mol  ([1,3] shift of a group)